Partners for N#Cc1ccc([SiH2]Cl)cc1: lowest computed barriers found (gas phase, no zero-point energy; reactants and products apart; from a machine-learned potential, ±0.04 eV)

- hydrogen cyanide → C=N[SiH](Cl)c1ccc(C#N)cc1 (barrier 1.81 eV, reaction energy -1.14 eV)
- hydrogen fluoride → N=C(F)c1ccc([SiH2]Cl)cc1 (barrier 2.03 eV, reaction energy -0.23 eV)
- formaldehyde oxide → N#Cc1ccc([SiH2]OOCCl)cc1 (barrier -0.15 eV, reaction energy -1.96 eV)
- hydrogen bromide → N=C(Br)c1ccc([SiH2]Cl)cc1 (barrier 1.33 eV, reaction energy -0.26 eV)
- hydroxyborane → BO[SiH](Cl)c1ccc(C#N)cc1.[H][H] (barrier 1.63 eV, reaction energy -0.85 eV)
- methylborane → CB[C@@H]1C=C(C#N)C=C[C@H]1[SiH2]Cl (barrier 0.74 eV, reaction energy -0.01 eV)
- methanethiol → CSC(=N)c1ccc([SiH2]Cl)cc1 (barrier 2.14 eV, reaction energy -0.49 eV)
- formic acid → N=C(OC=O)c1ccc([SiH2]Cl)cc1 (barrier 1.00 eV, reaction energy -0.08 eV)